Calculated reaction path (gas phase, electronic energies; from a machine-learned potential, ±2 kJ/mol)

C#CCC(=N)O → C=C=C.N=C=O (loss of isocyanic acid)

Start (Å)
C 2.341 0.500 -0.161
C 1.143 0.635 -0.173
C -0.314 0.699 -0.161
C -0.994 -0.619 0.210
N -2.246 -0.784 0.278
O -0.192 -1.662 0.478
H 3.400 0.413 -0.159
H -0.641 1.458 0.550
H -0.676 1.000 -1.144
H -2.723 0.083 0.051
H 0.728 -1.387 0.386

Saddle point (Å), 182 kJ/mol above the start
C 2.008 0.032 -0.026
C 1.028 0.799 -0.214
C -0.341 0.940 -0.226
C -0.887 -0.774 0.249
N -2.153 -0.825 0.287
O 0.026 -1.578 0.448
H 3.077 -0.008 -0.037
H -0.772 1.545 0.564
H -0.807 1.069 -1.195
H -2.599 0.053 0.059
H 1.248 -0.920 0.246

Product (Å), -21 kJ/mol from the start
C 1.600 0.332 -0.098
C 0.554 1.091 -0.285
C -0.503 1.839 -0.470
C -0.853 -2.266 0.655
N -1.623 -1.361 0.419
O -0.228 -3.219 0.905
H 2.600 0.725 -0.219
H -0.930 2.407 0.346
H -0.958 1.924 -1.446
H -1.328 -0.430 0.162
H 1.498 -0.707 0.184

Bond lengths, start to saddle to product (Å; atoms in order): C3–C4 1.53, 1.86, 4.27; O6–H11 0.96, 1.40, 3.13; C1–H11 2.54, 1.25, 1.08


CCNC(=N)CC(C)=O → C=C(C)O.CCNC#N

Start (Å)
C 3.030 -0.805 0.455
C 2.184 -0.123 -0.608
N 0.982 0.499 -0.081
C -0.093 -0.261 0.287
N -0.135 -1.511 0.013
C -1.214 0.507 0.969
C -2.512 0.211 0.243
C -2.722 0.920 -1.066
O -3.309 -0.581 0.692
H 2.456 -1.591 0.939
H 3.358 -0.091 1.211
H 3.916 -1.251 0.003
H 2.755 0.653 -1.118
H 1.865 -0.851 -1.350
H 1.085 1.383 0.382
H -1.027 -1.903 0.300
H -1.010 1.577 0.947
H -1.308 0.175 2.000
H -3.561 0.481 -1.595
H -1.819 0.870 -1.674
H -2.928 1.975 -0.873

Saddle point (Å), 193 kJ/mol above the start
C 2.998 -0.972 0.814
C 2.478 -0.278 -0.433
N 1.187 0.384 -0.245
C 0.109 -0.416 -0.060
N -0.285 -1.544 -0.189
C -1.281 0.854 0.781
C -2.341 0.319 0.066
C -3.041 1.062 -1.028
O -2.609 -0.939 0.187
H 2.289 -1.725 1.150
H 3.157 -0.256 1.619
H 3.947 -1.464 0.604
H 3.175 0.484 -0.778
H 2.348 -0.997 -1.240
H 1.188 1.230 0.296
H -1.592 -1.460 0.088
H -1.034 1.898 0.640
H -1.040 0.419 1.742
H -4.103 0.826 -1.000
H -2.655 0.722 -1.990
H -2.903 2.137 -0.944

Product (Å), 90 kJ/mol from the start
C 3.073 -0.654 0.676
C 2.488 -0.679 -0.724
N 1.023 -0.584 -0.753
C 0.329 -1.604 -0.240
N -0.313 -2.481 0.172
C -1.341 0.835 1.097
C -2.234 0.658 0.115
C -2.901 1.763 -0.632
O -2.660 -0.549 -0.329
H 2.685 -1.482 1.268
H 2.827 0.278 1.183
H 4.158 -0.744 0.633
H 2.860 0.151 -1.321
H 2.758 -1.598 -1.241
H 0.629 0.304 -0.467
H -2.152 -1.258 0.085
H -1.080 1.836 1.402
H -0.926 -0.001 1.642
H -3.982 1.668 -0.538
H -2.658 1.694 -1.692
H -2.593 2.733 -0.253

Bond lengths, start to saddle to product (Å; atoms in order): C4–C6 1.52, 2.06, 3.24; N5–H16 1.02, 1.34, 2.21; O9–H16 2.67, 1.15, 0.97


CS(=O)CC(=N)O → N=C=O.[CH2-][S+](C)O (loss of isocyanic acid)

Start (Å)
C 0.630 0.190 0.052
C 0.352 1.651 0.290
N 1.174 2.340 0.960
O -0.759 2.147 -0.286
S -0.822 -0.809 0.459
C -0.203 -2.349 -0.205
O -1.874 -0.329 -0.492
H 1.474 -0.122 0.662
H 0.826 0.016 -1.008
H 0.858 3.307 0.999
H -1.334 1.412 -0.578
H 0.044 -2.206 -1.255
H 0.668 -2.658 0.371
H -0.999 -3.081 -0.100

Saddle point (Å), 188 kJ/mol above the start
C 0.776 0.050 0.366
C 0.184 2.163 0.140
N 1.272 2.644 0.492
O -0.946 2.154 -0.249
S -0.548 -0.932 0.600
C -0.346 -2.434 -0.341
O -1.729 -0.373 -0.382
H 1.318 0.211 1.283
H 1.346 -0.090 -0.544
H 1.269 3.659 0.429
H -1.643 0.607 -0.378
H -0.017 -2.166 -1.341
H 0.403 -3.033 0.171
H -1.300 -2.954 -0.376

Product (Å), 120 kJ/mol from the start
C 1.214 -0.319 0.235
C -0.552 2.771 0.729
N 0.495 3.298 1.038
O -1.625 2.340 0.557
S -0.251 -0.986 0.382
C -0.157 -2.480 -0.589
O -1.479 -0.410 -0.688
H 1.480 0.402 0.992
H 1.773 -0.382 -0.688
H 1.352 3.134 0.530
H -1.798 0.414 -0.300
H 0.211 -2.217 -1.579
H 0.525 -3.154 -0.084
H -1.152 -2.905 -0.666

Bond lengths, start to saddle to product (Å; atoms in order): C1–C2 1.51, 2.21, 3.59; O4–H11 0.98, 1.70, 2.12; O7–H11 1.82, 0.98, 0.96